Computed reactant, transition state and product (electronic energies, gas phase; machine-learned potential, ±2 kJ/mol)

C/C=C\C(F)CC(=S)NC → C/C=C\C(F)C/C(S)=N\C ([1,3] hydrogen shift)

Reactant (Å):
C 2.1 -1.2 0.8
C 1.7 -0.6 -0.6
C 1.1 0.5 -0.9
C 0.6 1.6 -0.0
F 1.4 1.7 1.1
C -0.9 1.4 0.4
C -1.2 0.1 1.1
S -1.1 0.0 2.7
N -1.7 -0.9 0.4
C -2.0 -0.9 -1.0
H 3.2 -1.2 0.9
H 1.7 -0.6 1.6
H 1.7 -2.2 0.9
H 2.0 -1.3 -1.4
H 0.9 0.7 -2.0
H 0.7 2.5 -0.5
H -1.5 1.5 -0.5
H -1.1 2.3 1.0
H -1.9 -1.7 0.9
H -2.8 -0.2 -1.3
H -2.3 -1.9 -1.3
H -1.1 -0.6 -1.6

Transition state (Å), 147 kJ/mol above it:
C 2.1 -1.1 0.7
C 1.8 -0.6 -0.6
C 1.1 0.6 -0.9
C 0.6 1.6 -0.0
F 1.3 1.7 1.2
C -0.9 1.4 0.3
C -1.2 0.1 1.0
S -1.1 -0.2 2.6
N -1.7 -0.9 0.4
C -2.1 -1.0 -1.1
H 3.2 -1.2 0.8
H 1.7 -0.5 1.6
H 1.7 -2.1 0.8
H 2.1 -1.2 -1.5
H 1.0 0.8 -2.0
H 0.7 2.6 -0.5
H -1.4 1.5 -0.6
H -1.2 2.3 1.0
H -1.7 -1.4 1.6
H -2.9 -0.3 -1.3
H -2.4 -2.0 -1.3
H -1.2 -0.7 -1.7

Product (Å), at 42 kJ/mol:
C 2.1 -1.2 0.6
C 1.8 -0.6 -0.7
C 1.1 0.6 -0.9
C 0.6 1.6 0.0
F 1.2 1.6 1.2
C -0.9 1.4 0.3
C -1.3 0.0 0.9
S -1.0 -0.1 2.6
N -1.8 -1.0 0.3
C -2.0 -0.9 -1.2
H 3.1 -1.3 0.8
H 1.7 -0.7 1.5
H 1.6 -2.2 0.7
H 2.1 -1.1 -1.5
H 1.0 0.9 -2.0
H 0.7 2.6 -0.4
H -1.5 1.5 -0.7
H -1.2 2.2 1.0
H -1.6 -1.3 2.7
H -2.8 -0.2 -1.4
H -2.4 -1.8 -1.5
H -1.1 -0.6 -1.7

Changing bonds at start, saddle and product (Å; atoms numbered as listed): N9–H19 1.01, 1.39, 2.48; S8–H19 2.65, 1.65, 1.34


CC1=C(O)C2NN12 → CC1=N[C@@H]2N[C@]12O ([1,3] shift of a group)

Reactant (Å):
C -1.4 -0.8 -1.1
C -0.3 -0.0 -0.4
C -0.1 0.7 0.7
O -0.8 1.0 1.8
C 1.4 0.7 0.4
N 1.9 -0.6 0.1
N 1.1 0.1 -0.9
H -1.2 -1.8 -1.2
H -1.5 -0.4 -2.1
H -2.3 -0.7 -0.6
H -0.3 1.6 2.3
H 2.1 1.6 0.5
H 1.4 -1.3 0.6

Transition state (Å), 31 kJ/mol above it:
C -1.4 -0.7 -1.2
C -0.3 0.0 -0.5
C -0.1 0.6 0.7
O -0.8 0.8 1.8
C 1.4 0.7 0.3
N 2.1 -0.6 0.5
N 1.0 0.1 -1.0
H -1.2 -1.8 -1.2
H -1.6 -0.3 -2.2
H -2.4 -0.5 -0.6
H -0.3 1.4 2.4
H 2.0 1.5 0.3
H 1.4 -1.3 0.7

Product (Å), at -87 kJ/mol:
C -1.5 -0.6 -1.1
C -0.3 0.0 -0.6
C 0.2 0.3 0.8
O -0.5 0.7 1.8
C 1.4 0.8 0.0
N 1.5 -0.3 0.9
N 0.8 0.4 -1.3
H -1.6 -1.6 -0.7
H -1.5 -0.7 -2.2
H -2.4 -0.0 -0.8
H 0.1 0.6 2.6
H 2.1 1.7 0.1
H 1.6 -1.2 0.4

Bond lengths, start to saddle to product (Å; atoms in order): N6–N7 1.51, 1.98, 2.44; C3–N6 2.45, 2.47, 1.46


C=C1C=NNC=C1O → Cc1cn[nH+]cc1[O-] ([1,4] hydrogen shift)

Reactant (Å):
C -0.2 -1.0 1.8
C -0.1 -0.5 0.5
C 0.3 -1.3 -0.6
N 0.4 -1.0 -1.8
N 0.2 0.4 -2.1
C -0.0 1.3 -1.1
C -0.2 0.9 0.2
O -0.4 1.8 1.1
H -0.1 -2.0 2.0
H -0.5 -0.4 2.6
H 0.4 -2.4 -0.4
H 0.3 0.6 -3.0
H -0.1 2.3 -1.4
H -0.2 1.5 2.0

Transition state (Å), 119 kJ/mol above it:
C -0.2 -0.7 1.9
C -0.1 -0.5 0.5
C 0.2 -1.3 -0.6
N 0.3 -0.9 -1.9
N 0.2 0.4 -2.1
C 0.0 1.3 -1.1
C -0.2 0.9 0.2
O -0.2 1.7 1.2
H 0.2 -1.6 2.3
H -1.1 -0.4 2.3
H 0.3 -2.4 -0.4
H 0.2 0.6 -3.0
H 0.0 2.4 -1.5
H 0.1 0.8 2.0

Product (Å), at -56 kJ/mol:
C -0.1 -0.7 1.9
C -0.0 -0.3 0.5
C 0.2 -1.2 -0.5
N 0.3 -0.9 -1.8
N 0.2 0.4 -2.1
C -0.1 1.4 -1.2
C -0.2 1.1 0.2
O -0.4 2.0 1.0
H 0.0 -1.8 2.0
H -1.1 -0.5 2.3
H 0.3 -2.2 -0.3
H 0.2 0.6 -3.1
H -0.2 2.4 -1.6
H 0.6 -0.1 2.5

Bond lengths, start to saddle to product (Å; atoms in order): O8–H14 0.96, 1.24, 2.79; C1–H14 2.46, 1.47, 1.09